Lowest calculated barriers found (gas phase, electronic energies; products in contact; from a machine-learned potential, ±0.012 eV)

CC1C[SH+]1
- C1C[SH+]C1: ΔE = +0.11 eV, barrier 1.92 eV
- CCC=[SH+]: ΔE = +0.15 eV, barrier 1.96 eV
- CC(C)=[SH+]: ΔE = -0.27 eV, barrier 1.98 eV
- C/C=[S+]/C: ΔE = -0.18 eV, barrier 2.05 eV
- C.C1=[S+]C1: ΔE = +1.82 eV, barrier 2.56 eV  (loss of methane)
- C.C1=C[SH+]1: ΔE = +2.22 eV, barrier 5.25 eV  (loss of methane)